Calculated reaction energies (electronic energies, gas phase; relative to separate molecules; closed-shell steps only; from a machine-learned potential, ±3 kJ/mol)

Reactant: Cl.N#C/C=C\C1CC1
Product: N#CCC(Cl)C1CC1
Reaction energy: -65 kJ/mol

Reactant: Cl.N#C/C=C\C1CC1
Product: N#CC(Cl)CC1CC1
Reaction energy: -42 kJ/mol

Reactant: C=CN(C)C.N#C/C=C/C=O
Product: CC(/C(C#N)=C\C=O)N(C)C
Reaction energy: -85 kJ/mol

Reactant: C=CN(C)C.N#C/C=C/C=O
Product: CN(C)[C@H]1CN=C=C[C@H]1C=O
Reaction energy: 104 kJ/mol

Reactant: C=C(C)/C=C/C#N.C=P
Product: CC1=CC(C#N)PCC1
Reaction energy: -180 kJ/mol

Reactant: C=C(C)/C=C/C#N.C=P
Product: CPCC(C)=C=CC#N
Reaction energy: -60 kJ/mol

Reactant: C=C(C)/C=C/C#N.C=P
Product: C=C(C)C1C=C=NCP1
Reaction energy: 46 kJ/mol

Reactant: C=C(C)/C=C/C#N.C=P
Product: C=C(C)C1C=C=NPC1
Reaction energy: 12 kJ/mol

Reactant: C=C(C)/C=C/C#N.C=P
Product: C=PC(C#N)C=C(C)C
Reaction energy: -91 kJ/mol

Reactant: C=C(C)/C=C/C#N.C=P
Product: C=PC(C#N)CC(=C)C
Reaction energy: -90 kJ/mol

Reactant: C=C(C)/C=C/C#N.C=P
Product: C=C(C)C=C=C=NPC
Reaction energy: 13 kJ/mol

Reactant: C=C(C)/C=C/C#N.C=P
Product: C=PC(=N)/C=C/C(=C)C
Reaction energy: -33 kJ/mol

Reactant: C#[N+][O-].CS(=O)(=O)/C=C/C#N
Product: CS(=O)(=O)[C@H]1C=NO[C@@H]1C#N
Reaction energy: -174 kJ/mol

Reactant: CC(=O)N/C=C/C#N.O=[O+][O-]
Product: CC(=O)N[C@H]1OOO[C@@H]1C#N
Reaction energy: -190 kJ/mol

Reactant: N#C/C=C\c1ccc(F)cc1
Product: FC1=CC2N=C=CC=C2C=C1
Reaction energy: 311 kJ/mol